Ring closure (ring of 4), calculated (electronic energies, gas phase; closed-shell steps only; machine-learned potential)

(barrier, reaction energy; eV)
- C=C=C(CN=C)N=O → C=NCC1=NOC1=C: 1.17 ± 0.02, -0.69 ± 0.02
- C=C(C=S)C(C)(C)F → CC(C)(F)C1=CSC1: 1.38 ± 0.02, +0.12 ± 0.02
- O=C=C/C=C(\O)Cl → O=C1C=CC1(O)Cl: 1.71 ± 0.02, +0.15 ± 0.02
- C=C/N=N/C → CN1CC=N1: 1.77 ± 0.02, +0.49 ± 0.02
- C/C=C(\N=N\CO)C(F)[SiH3] → C[C@H]1C([C@@H](F)[SiH3])=NN1CO: 1.77 ± 0.03, +0.34 ± 0.03
- CCC(=O)/C=C(/O)CF → CCC1=CC(O)(CF)O1: 1.86 ± 0.03, +1.12 ± 0.03
- CS/C=C(/C=N)CF → CSC1NC=C1CF: 2.04 ± 0.02, +0.77 ± 0.02
- CSC(=O)/C=C(\C)CO → CSC1=CC(C)(CO)O1: 2.34 ± 0.03, +1.30 ± 0.03
- O=C(/C=C\O)CCCl → OC1C=C(CCCl)O1: 2.45 ± 0.02, +1.42 ± 0.02
- O=C(/C=C\O)CCF → OC1C=C(CCF)O1: 2.48 ± 0.02, +1.41 ± 0.02
- C=C(C)/C(O)=C/C(=O)CC(F)F → CC1=C(O)C(C(=O)CC(F)F)C1: 2.54 ± 0.04, +0.87 ± 0.04
- CC(=O)/C=C(\O)C(F)F → CC1=CC(O)(C(F)F)O1: 2.65 ± 0.03, +1.32 ± 0.03